Calculated reactions (gas phase, electronic energies; relative to separate molecules; closed-shell steps only)

CC[C@@H]1C=N[CH2:1][C@@H](C)[N:2]1C → CCC1C=N[CH-:1]C(C)[NH+:2]1C (hydrogen shift): broken C1–H3; formed N2–H3; barrier 2.88 ± 0.03 eV

CC[C@@H]1C=NC[C@@H:1]([CH3:2])[N:3]1C → CCC(/C=N\C[CH:1]=[CH2:2])[NH:3]C (rearrangement): broken C1–N3, C2–H4; formed N3–H4; barrier 3.11 ± 0.03 eV

C[C@@H]1CN=[CH:3][C@@H:2]([CH2:1]C)N1C → CC1CN=[C:3]=[CH:2]N1C.C[CH3:1] (loss of ethane): broken C1–C2, C3–H4; formed C1–H4; barrier 3.62 ± 0.09 eV

CC[C@H]1N(C)[C@H]([CH3:3])C[N:2]=[CH:1]1 → CC[C@H]1N(C)[C@H]2C[NH:2][C@@H:1]1[CH2:3]2 (rearrangement): broken C3–H4; formed C1–C3, N2–H4; barrier 4.34 ± 0.03 eV

F[C:2]1=C(Cl)S1.S=c1ncc[cH:1]s1 → F[C@:2]1([C@@H:1]2C=CN=C([S-])S2)[S+]=C1Cl (addition): formed C1–C2; barrier 0.29 ± 0.04 eV

FC1=[C:3](Cl)[S:4]1.S=c1nc[cH:1][cH:2]s1 → F[C-]1[C:3]2(Cl)[CH:1]3C=NC(=S)S[CH:2]3[S+:4]12 ([2+2] cycloaddition): formed C1–C3, C2–S4; barrier 0.43 ± 0.04 eV

CCC1CC[N:1]([NH2:2])[CH2:3]C1=O → CCC1CC[N:1]=[CH:3]C1=O.[NH3:2] (loss of ammonia): broken N1–N2, C3–H4; formed N2–H4; barrier 2.63 ± 0.03 eV

C/[CH:1]=C1/SC[NH:2]1.N=C=[C:3]=[C:4]=NO → C[CH:1](C1=[N:2]CS1)[C:3](=C=N)/[CH:4]=N/O (addition): broken N2–H5; formed C1–C3, H5–C4; barrier 0.80 ± 0.04 eV